[1,2] hydrogen shift, calculated barrier and reaction energy (electronic energies, gas phase; closed-shell steps only; machine-learned potential)

barrier, reaction energy in kcal/mol
O/N=C1/[C@H]2C(CS)=CN[C@@H]12 | [O-]/[NH+]=C1/[C@H]2C(CS)=CN[C@@H]12 | 58.6 ± 0.7 | 12.5 ± 0.7
OCCCN1C=NNC1 | OCCCN1[C]NNC1 | 64.5 ± 0.6 | 22.2 ± 0.6
CN1N=CSC1Cl | CN1N[C]SC1Cl | 69.1 ± 0.5 | 33.5 ± 0.5
CN(C)[SiH2]F | C[NH+](C)[SiH-]F | 73.1 ± 0.4 | 35.6 ± 0.4
CSC1CCN=CN1N | CSC1CCN[C]N1N | 74.1 ± 0.6 | 22.2 ± 0.6
COC[N+]#Cc1ccc(F)cc1 | C/[O+]=C/N[C]c1ccc(F)cc1 | 80.3 ± 0.8 | 40.4 ± 0.9